Computed reactions, easiest found (gas phase, electronic energies; products apart, ions in contact; closed-shell steps only)

Start: C[BH-](C)[O+](C)COCC=O

| product | reaction energy (kJ/mol) | barrier (kJ/mol) |
|---|---|---|
| COB(C)C.COCC=O | -136 ± 3 | 215 ± 3 |
| C[BH-](C)[O+](C)CO/C=C\O | +21 ± 3 | 345 ± 3 |

Start: CCC1=NC(C)=CC1(C)N

| product | reaction energy (kJ/mol) | barrier (kJ/mol) |
|---|---|---|
| CCC1=C(C)C(N)C(C)=N1 | +1 ± 3 | 247 ± 3 |
| CC[C]/N=C(C)\C=C(\C)N | +167 ± 3 | 249 ± 3 |
| CC1=NC2(CC2)C(C)(N)C1 | +33 ± 3 | 289 ± 3 |
| CC[C@]12C[C@@]1(N)CC(C)=N2 | +34 ± 3 | 297 ± 3 |
| CC[C@H]1N=C(C)[C@@H]2N[C@]12C | +52 ± 3 | 320 ± 9 |

Start: CC1=C(F)CC(Br)C1

| product | reaction energy (kJ/mol) | barrier (kJ/mol) |
|---|---|---|
| Br.CC1=C(F)C=CC1 | +74 ± 2 | 225 ± 2 |
| Br.CC1=C(F)CC=C1 | +77 ± 2 | 225 ± 2 |
| CC1=C(F)CCC1Br | -12 ± 2 | 264 ± 2 |
| C[C@]12C[C@@H](Br)[C@H]1[C@H]2F | +130 ± 2 | 334 ± 9 |
| C[C@]12C[C@H](Br)[C@H]1[C@H]2F | +130 ± 2 | 334 ± 3 |
| CC1=C=CC(Br)C1.F | +305 ± 2 | 451 ± 2 |

Start: CN(O)[C@]1(C)[C@H]2C(=O)[C@]21C

| product | reaction energy (kJ/mol) | barrier (kJ/mol) |
|---|---|---|
| CC(=C=O)/C=C(\C)N(C)O | -83 ± 3 | 135 ± 3 |
| C/C(C=C=O)=C(/C)N(C)O | -86 ± 3 | 149 ± 3 |
| C=N[C@]1(C)[C@H]2C(=O)[C@]21C.O | -95 ± 3 | 243 ± 3 |

Start: C=C1C[C@]1(C)[C@@](C)(N)F

| product | reaction energy (kJ/mol) | barrier (kJ/mol) |
|---|---|---|
| C=C1CC1(C)C(C)=N.F | +63 ± 3 | 157 ± 3 |
| CC(=N)F.CC1=C(C)C1 | +117 ± 3 | 280 ± 3 |
| C=C(N)F.CC1=C(C)C1 | +166 ± 3 | 329 ± 3 |

Start: COC/[NH+]=C\C[Si](C)(C)C

| product | reaction energy (kJ/mol) | barrier (kJ/mol) |
|---|---|---|
| C=O.C=[NH+]CC[Si](C)(C)C | +73 ± 3 | 183 ± 3 |
| C/[NH+]=C\C[Si](C)(C)C.C=O | +5 ± 3 | 426 ± 3 |